Computed reactant, transition state and product (gas phase, electronic energies; ±0.7 kcal/mol)

C=C(Br)C(C)(C)CC → C=C.CC(C)=C(C)Br (loss of ethylene)

Reactant (Å):
C 0.92 -2.18 -0.04
C -0.13 -1.36 -0.02
Br -1.80 -2.10 -0.61
C -0.18 0.09 0.41
C -1.13 0.24 1.60
C 1.21 0.54 0.84
C -0.69 0.98 -0.74
C 0.11 0.90 -2.03
H 0.84 -3.20 -0.36
H 1.89 -1.82 0.28
H -1.12 1.27 1.94
H -0.82 -0.40 2.43
H -2.15 -0.03 1.33
H 1.57 -0.04 1.69
H 1.94 0.45 0.04
H 1.17 1.59 1.15
H -0.71 2.01 -0.37
H -1.73 0.71 -0.94
H 1.13 1.27 -1.90
H 0.17 -0.12 -2.40
H -0.36 1.51 -2.80

Transition state (Å), 57.2 kcal/mol above it:
C 0.85 -1.65 -0.80
C -0.21 -1.32 0.08
Br -1.88 -2.13 -0.34
C -0.22 -0.07 0.71
C -1.34 0.33 1.63
C 1.13 0.44 1.18
C -0.52 1.08 -0.87
C 0.27 0.75 -1.98
H 0.73 -2.55 -1.40
H 1.85 -1.52 -0.41
H -1.35 1.41 1.76
H -1.21 -0.12 2.61
H -2.31 0.03 1.25
H 1.53 -0.19 1.97
H 1.86 0.48 0.37
H 1.03 1.45 1.58
H -0.24 1.97 -0.30
H -1.59 0.93 -0.96
H 1.21 1.27 -2.13
H 0.75 -0.64 -1.57
H -0.20 0.37 -2.87

Product (Å), at 22.0 kcal/mol:
C 0.83 -1.67 -0.85
C -0.24 -1.22 0.09
Br -1.96 -1.82 -0.50
C -0.13 -0.47 1.19
C -1.28 -0.07 2.07
C 1.19 0.07 1.66
C -0.57 1.71 -1.62
C 0.09 1.63 -2.77
H 0.78 -2.75 -0.99
H 1.82 -1.41 -0.48
H -1.52 0.98 1.91
H -1.00 -0.19 3.12
H -2.17 -0.66 1.88
H 1.48 -0.39 2.60
H 2.00 -0.07 0.94
H 1.10 1.14 1.85
H -0.21 2.33 -0.81
H -1.49 1.17 -1.45
H 1.01 2.18 -2.93
H 0.69 -1.20 -1.83
H -0.27 1.02 -3.58

Bond lengths, start to saddle to product (Å; atoms in order): C4–C7 1.54, 1.98, 3.58; C8–H20 1.09, 1.53, 3.04; C1–H20 3.22, 1.27, 1.09


CN1N=C(C/N=C\S)[C@@H]2C[C@@H]21 → C[N+]1=CCC=C(C/N=C\S)[N-]1 (ring opening)

Reactant (Å):
C -0.60 -1.56 2.03
N -0.38 -0.17 1.67
N 0.64 -0.07 0.72
C 0.24 0.65 -0.27
C 1.11 0.96 -1.45
N 2.37 0.25 -1.46
C 2.37 -0.97 -1.79
S 0.94 -1.93 -2.22
C -1.14 1.15 -0.15
C -1.39 2.01 1.08
C -1.54 0.54 1.19
H -1.00 -2.15 1.20
H -1.29 -1.60 2.87
H 0.35 -1.99 2.33
H 0.53 0.73 -2.36
H 1.32 2.03 -1.47
H 3.31 -1.51 -1.82
H 1.63 -2.92 -2.78
H -1.78 1.24 -1.01
H -0.53 2.46 1.55
H -2.29 2.60 1.07
H -2.51 0.09 1.38

Transition state (Å), 11.1 kcal/mol above it:
C -0.42 -1.60 1.94
N -0.41 -0.22 1.51
N 0.64 0.08 0.69
C 0.23 0.83 -0.32
C 1.15 1.00 -1.51
N 2.34 0.17 -1.48
C 2.22 -1.07 -1.70
S 0.70 -1.94 -2.00
C -1.04 1.42 -0.29
C -1.47 1.90 1.06
C -1.57 0.47 1.34
H -0.67 -2.26 1.11
H -1.15 -1.72 2.74
H 0.57 -1.84 2.31
H 0.55 0.78 -2.41
H 1.47 2.04 -1.58
H 3.11 -1.69 -1.69
H 1.31 -3.04 -2.46
H -1.57 1.70 -1.19
H -0.71 2.45 1.62
H -2.43 2.40 1.07
H -2.50 -0.03 1.56

Product (Å), at 3.2 kcal/mol:
C 0.16 -1.35 2.30
N -0.21 -0.20 1.48
N 0.80 0.25 0.73
C 0.35 0.94 -0.37
C 1.38 1.07 -1.47
N 2.17 -0.11 -1.78
C 1.63 -1.23 -1.98
S -0.11 -1.62 -1.91
C -0.90 1.44 -0.50
C -1.75 1.51 0.74
C -1.46 0.23 1.44
H 0.40 -2.18 1.64
H -0.66 -1.60 2.96
H 1.04 -1.07 2.87
H 0.87 1.40 -2.38
H 2.08 1.86 -1.19
H 2.25 -2.08 -2.23
H 0.06 -2.84 -2.43
H -1.25 1.81 -1.45
H -1.49 2.37 1.37
H -2.81 1.57 0.51
H -2.19 -0.37 1.96

Changing bonds at start, saddle and product (Å; atoms numbered as listed): C9–C11 1.52, 1.96, 2.36